Isomers, calculated energies in kcal/mol (gas phase, no zero-point energy; best shapes found; from a machine-learned potential)

| isomer | energy |
|---|---|
| CCC1=NCC(=O)N1 | 0.0 |
| C/C=C1/NCC(=O)N1 | 11.2 ± 0.6 |
| CCc1[nH]cc([O-])[nH+]1 | 18.9 ± 0.6 |
| C/C=C1\N=C(O)CN1 | 21.9 ± 0.6 |
| C/C=C1\N=C([O-])C[NH2+]1 | 43.6 ± 0.6 |
| C/C=C1\NC2(O)CN12 | 70.2 ± 0.6 |

| isomer | energy |
|---|---|
| FC1=NCCCC1 | 0.0 |
| NC1(F)C=CCC1 | 3.5 ± 0.5 |
| FC1CCCC=N1 | 6.2 ± 0.5 |
| N=C1CCCC1F | 6.6 ± 0.5 |
| NC1CCC=C1F | 12.9 ± 0.5 |
| C=CCCC(=N)F | 14.4 ± 0.5 |
| F[C@]12CCC[C@H]1N2 | 21.0 ± 0.5 |

| isomer | energy |
|---|---|
| S/C=C1\CCCO1 | 0.0 |
| S=CC1CCCO1 | 5.6 ± 0.5 |
| S=CC1CCOC1 | 6.8 ± 0.5 |
| S[C@H]1[C@@H]2CCO[C@H]12 | 15.0 ± 0.5 |

| isomer | energy |
|---|---|
| C/C=N/OC(C)=N | 0.0 |
| CC1=NOC1(C)N | 9.0 ± 0.5 |
| CC(=N)C(C)N=O | 19.5 ± 0.5 |
| C=C([NH-])C(C)[NH+]=O | 51.9 ± 2.1 |